Calculated start, saddle point and product (gas phase, no zero-point energy; ±0.7 kcal/mol)

CC1=C(N)CN(C)CS1 → [CH2-]/[N+](C)=C\C(N)=C(\C)S

Reactant (Å):
C -2.187 -1.765 0.542
C -0.922 -1.010 0.272
C -0.741 -0.127 -0.728
N -1.758 0.280 -1.604
C 0.599 0.515 -0.945
N 1.183 1.192 0.228
C 2.633 1.113 0.152
C 0.679 0.680 1.476
S 0.372 -1.128 1.465
H -2.734 -1.983 -0.377
H -2.851 -1.210 1.209
H -1.965 -2.716 1.022
H -2.549 -0.342 -1.641
H -1.428 0.498 -2.532
H 1.282 -0.288 -1.255
H 0.539 1.237 -1.762
H 3.075 1.697 0.957
H 2.997 0.078 0.216
H 2.965 1.535 -0.797
H 1.385 0.902 2.273
H -0.285 1.129 1.704

Transition state (Å), 47.3 kcal/mol above it:
C -2.379 -1.756 0.542
C -1.005 -1.235 0.249
C -0.761 -0.191 -0.583
N -1.779 0.481 -1.302
C 0.645 0.190 -0.775
N 1.289 0.963 0.206
C 2.605 1.474 -0.167
C 0.947 0.939 1.469
S 0.405 -2.013 0.930
H -2.637 -2.577 -0.129
H -3.120 -0.965 0.419
H -2.443 -2.134 1.559
H -2.451 -0.142 -1.725
H -1.408 1.103 -2.001
H 1.067 -1.091 -0.183
H 0.949 0.499 -1.770
H 2.991 2.092 0.637
H 3.277 0.638 -0.349
H 2.511 2.066 -1.073
H 1.598 1.410 2.185
H -0.015 0.537 1.735

Product (Å), at +36.5 kcal/mol:
C -2.391 -1.704 0.518
C -1.016 -1.153 0.282
C -0.773 -0.134 -0.591
N -1.838 0.311 -1.413
C 0.485 0.527 -0.787
N 1.294 0.971 0.212
C 2.576 1.521 -0.231
C 1.108 0.878 1.524
S 0.276 -2.019 1.079
H -2.630 -2.511 -0.181
H -3.136 -0.918 0.402
H -2.479 -2.119 1.522
H -2.313 -0.428 -1.907
H -1.560 1.042 -2.048
H 1.245 -1.652 0.224
H 0.734 0.912 -1.764
H 2.957 2.195 0.530
H 3.285 0.713 -0.398
H 2.427 2.066 -1.158
H 1.866 1.289 2.166
H 0.174 0.503 1.896

Bond lengths, start to saddle to product (Å; atoms in order): C5-H15 1.10, 1.47, 2.52; C8-S9 1.83, 3.05, 3.05; S9-H15 2.99, 1.59, 1.34